Partners for C#CCC=O: lowest computed barriers found (gas phase, no zero-point energy; relative to separate molecules; machine-learned potential)

barrier and reaction energy in kcal/mol
hydrogen cyanide → N=CC=C=CC=O   32.2 ± 0.5   -15.9 ± 0.5
methyl vinyl ether → COC(C)C=C=CC=O   29.5 ± 0.4   -29.3 ± 0.4
silane → C#CCCO[SiH3]   33.9 ± 0.4   -42.7 ± 0.4
hydrogen bromide → C#CCC(O)Br   19.5 ± 0.4   -14.2 ± 0.5
2-methoxybutadiene → COC1=CCC=C(CC=O)C1   26.9 ± 0.5   -60.7 ± 0.4
ethanol → C#CCC(O)OCC   28.9 ± 0.3   -16.7 ± 0.3
methylamine → C#CCC(O)NC   21.4 ± 0.5   -16.8 ± 0.5
aniline → N[C@@]12C=C[C@@H](C=C1)C=C2CC=O   37.8 ± 0.9   -3.6 ± 0.8
imidazole → C#CC[C@H]1O[C@@H]2C=N[C@H]1N2   25.9 ± 0.7   +9.6 ± 0.7